Addition, calculated barrier and reaction energy (gas phase, no zero-point energy; relative to separate molecules; closed-shell steps only; machine-learned potential, ±0.6 kcal/mol)

(barrier, reaction energy; kcal/mol)
CC(=O)O/C=C/O.NO | CC(=O)OC(CO)ON | 59 | -23
C#[N+][O-].O/C=C/C(F)F | [O-][N+]#CC(O)CC(F)F | 52 | -22
COC/C=C/O.FB(F)F | C[OH+]C/C(=C/O)[B-](F)(F)F | 42 | 15
CC#C/C=C\O.N | CC=C=CC(N)O | 46 | -9
C#N.N/C=C\O | C=NC(O)C=N | 41 | -8
NC/C=C/O.c1cc[nH]c1 | NC/C=C(/O)C1C=CCN1 | 60 | 0
C=CO.CO | COC(C)O | 46 | -24
C#[N+][O-].CP(C)/C=C/O | CP(C)/C=C/O/C=N\O | 30 | -23
C=CO.O/C=C/Br | O=CCC(O)CBr | 26 | -37
C=CO.Oc1ccccc1 | O=CC[C@H]1C=CC=C[C@@H]1O | 53 | 6